C/N=C/CC#N with 5 partners: lowest computed barriers found (gas phase, no zero-point energy; relative to separate molecules; machine-learned potential, ±0.7 kcal/mol)

| partner | products | barrier (kcal/mol) | reaction energy (kcal/mol) |
|---|---|---|---|
| formic acid | CNC(CC#N)OC=O | 7.6 | -14.7 |
| hydrazoic acid | C/N=C/CC(=N)N=[N+]=[N-] | 22.1 | -9.6 |
| 1,3-butadiene | CN1CC=CCC1CC#N | 23.9 | -32.9 |
| N,N-dimethylvinylamine | C/N=C/C=C=NC(C)N(C)C | 24.7 | 2.4 |
| aniline | C/N=C/CC(=N)C1C=CC=CC1=N | 44.0 | 19.5 |